Computed reactions, easiest found (gas phase, electronic energies; closed-shell steps only; from a machine-learned potential, ±0.03 eV)

COCCSCC1CCC1
→ C=CCCCSCCOC: barrier 3.48 eV, ΔE -0.13 eV